Isomers, calculated energies in kcal/mol (electronic energies, gas phase; best shapes found; machine-learned potential, ±0.6 kcal/mol)

COC(/C=C/F)=C(/C)O  0
COC1=C[C@@H](F)[C@]1(C)O  4
CO[C@@]12C[C@@H](F)[C@]1(C)O2  17

CSC1=C(N)COC1(C)S  0
CS[C@@]12S[C@]1(C)OC[C@H]2N  1
CS/C(C(C)=S)=C(\N)CO  3
C=C(N)C(S)(SC)C(C)=O  6
CS[C@H]1[C@@]2(C)OC[C@]1(N)S2  9

C[C@@H]1[C@H](C)C=N[C@H]1S  0
C/C(=C\S)C(C)C=N  13
C[C@@H]1C=N[C@@]1(C)CS  20
C=C1[C@@H](C)[C@H](N)[C@@H]1S  21

C=CC/C(C)=C(\O)C=S  0
C[C@@H]1C[C@]1(C)[C@@H]1SC1=O  4
C=CC(C)(C)C(=O)C=S  5
C[C@@H]1C[C@]1(C)C(=O)C=S  7
C[C@@H]1C[C@]1(C)C(O)=C=S  22